Loss of ethylene, calculated barrier (electronic energies, gas phase; closed-shell steps only; machine-learned potential)

barrier in kJ/mol
CCCC(=S)CNC → C=C.C=C(S)CNC: 220 ± 2
CCOC([SiH3])C(C)=C=S → C=C.CC(=C=S)C(O)[SiH3]: 295 ± 3
CCC(C)(C)C1=CCN1 → C=C.CC(C)=C1CCN1: 235 ± 3
C=CC(C)=C=C(CC)SC → C=C.C=CC(C)C#CSC: 278 ± 3
CCO[C@H]1CC[C@]1([SiH3])Cl → C=C.O[C@H]1CC[C@]1([SiH3])Cl: 320 ± 3
C=NC(CC)[SiH2]CC → C=C.CC[SiH2]/C=N/C: 237 ± 3
C=C(CC)C(P)CC → C=C.C=CC(P)CC: 354 ± 9
CCN(C)C(C)=C=C(C)C → C/N=C(/C)C=C(C)C.C=C: 218 ± 3
C=CC(Cl)(CC)CF → C/C=C(\Cl)CF.C=C: 260 ± 2
C#CC(C)(Cl)CC → C=C.C=C=C(C)Cl: 251 ± 2